Calculated reactions, lowest barriers found (gas phase, electronic energies; relative to the pair in contact; ±1.1 kcal/mol)

reaction, barrier, reaction energy (kcal/mol)
F.O=S(=O)(Cl)C=C1C=CC(=[N+]([O-])[O-])C=C1>>O=S(=O)(Cl)CC1(F)C=CC(=[N+]([O-])[O-])C=C1  28.6  27.6